Lowest calculated barriers found (gas phase, no zero-point energy; products apart)

Start: CCB(O)C(=N)C=O
  CCB(O)OC=C=N   ΔE = -15 ± 2 kJ/mol, barrier 177 ± 3 kJ/mol
  CCB1OC(O)C1=N   ΔE = 90 ± 2 kJ/mol, barrier 244 ± 2 kJ/mol
  CCB(O)[NH+]=C=C[O-]   ΔE = 75 ± 2 kJ/mol, barrier 304 ± 9 kJ/mol
  CCB1OC1(N)C=O   ΔE = 111 ± 2 kJ/mol, barrier 341 ± 2 kJ/mol
  N=C1B(O)CCC1O   ΔE = -9 ± 2 kJ/mol, barrier 370 ± 2 kJ/mol
  O/C=C1\NCCB1O   ΔE = -3 ± 2 kJ/mol, barrier 371 ± 3 kJ/mol

---

Start: CN1CP(N)C/C1=C\[SiH3]
  C=C(C[SiH3])N(C)CP=N   ΔE = 140 ± 3 kJ/mol, barrier 218 ± 3 kJ/mol
  C/C(=C\[SiH3])N(C)CP=N   ΔE = 131 ± 3 kJ/mol, barrier 365 ± 3 kJ/mol
  CN(C)/C(=C/[SiH3])CP=N   ΔE = 114 ± 3 kJ/mol, barrier 373 ± 3 kJ/mol

---

Start: CS[C@@](C)(N)[C@@H](C)C(C)=O
  CC(=N)C(C)C(C)=O.CS   ΔE = 68 ± 3 kJ/mol, barrier 182 ± 3 kJ/mol
  CS[C@@]1(C)N[C@](C)(O)[C@@H]1C   ΔE = 50 ± 3 kJ/mol, barrier 212 ± 3 kJ/mol
  [CH2-][SH+]C(C)(N)C(C)C(C)=O   ΔE = 227 ± 3 kJ/mol, barrier 322 ± 3 kJ/mol
  C=C=O.CCC(C)(N)SC   ΔE = 119 ± 3 kJ/mol, barrier 389 ± 3 kJ/mol